Calculated reaction energies (gas phase, no zero-point energy; ±0.6 kcal/mol)

reaction, reaction energy (kcal/mol)
CC1(C)N(N)CC12OP2>>CC(C)C1(CN=N)OP1  -9.1
CC1(C)N(N)CC12OP2>>CC1(C)PC(=O)CN1N  -24.4
CC1(C)N(N)CC12OP2>>CC1(C)C(PO)=CN1N  -11.5
CC1(C)N(N)CC12OP2>>CN(N)C(C)(C)C1=PO1  17.9